Loss of formic acid, calculated (gas phase, no zero-point energy; products apart; closed-shell steps only; from a machine-learned potential)

reaction energy, barrier in kJ/mol
OCOCC=S | C=CS.O=CO | -49 ± 2 | 166 ± 2
CN=C=NC(CO)OCO | C/N=C/N=C/CO.O=CO | -24 ± 3 | 182 ± 3
C=C1CCN1OC(O)O | C=C1CCN1O.O=CO | 12 ± 3 | 189 ± 3
CN=C=NC(CO)OCO | C/N=C\N=C\CO.O=CO | -17 ± 3 | 193 ± 3
C[C@H]1CC[C@H]1OC=O | CC1C=CC1.O=CO | 93 ± 1 | 229 ± 1
O=CC(S)N(O)C1CC1 | O=CO.S/C=N/C1CC1 | -154 ± 3 | 232 ± 3
C/C=C(\OC)C(O)O | C/C=C\OC.O=CO | 6 ± 1 | 324 ± 1
C[C@H]1CC[C@H]1OC=O | CC1=CCC1.O=CO | 81 ± 1 | 332 ± 2
CPC(=O)C(O)O | CPC=O.O=CO | 22 ± 2 | 342 ± 2